Partners for CC(=O)/C=C/c1ccc(Cl)cc1: lowest computed barriers found (gas phase, no zero-point energy; relative to separate molecules; ±1 kcal/mol)

barrier and reaction energy in kcal/mol
phosphaethene → CC(=O)[C@@H]1C=C2C=CC(Cl)=C[C@@H]2PC1   16.4   -15.4
acetic acid → CC(=O)OC(/C=C(/C)O)c1ccc(Cl)cc1   23.6   -5.4
hydrogen bromide → CC(=O)C/C=C1/C=CC(Cl)=CC1Br   28.2   11.9
dimethylamine → CN(C)C(C)(O)/C=C/c1ccc(Cl)cc1   29.4   -6.9
silane → CC(=O)C/C=C1/C=CC(Cl)=CC1[SiH3]   42.7   2.3